Isomers, calculated energies in kcal/mol (gas phase, electronic energies; best shapes found; from a machine-learned potential, ±0.6 kcal/mol)

COCC#CCC(C)=S < C=C(S)CC#CCOC < COC=C=C1CC1(C)S < COCC1=C=CC(C)S1
0.0, 3.8, 15.7, 22.9

---

COP(=O)(OC)c1ncccc1S < CO[PH]1(OC)OSc2cccnc21 < COP(OC)c1ncccc1SO
0.0, 52.0, 57.6